Calculated start, saddle point and product (gas phase, electronic energies; ±0.6 kcal/mol)

O=C1CC1[N+](=O)[O-] → O=C1CC=[N+]([O-])O1 ([1,3] shift of a group)

10
reactant, positions in Å
O 1.756 0.421 -1.527
C 1.088 0.262 -0.558
C -0.262 0.475 0.056
C 0.909 -0.231 0.796
N -1.361 -0.362 -0.418
O -2.416 0.202 -0.652
O -1.138 -1.554 -0.573
H -0.590 1.456 0.356
H 1.337 0.306 1.632
H 0.797 -1.303 0.904

10
transition state, 15.4 kcal/mol above the reactant
O 1.665 0.064 -1.607
C 1.136 -0.111 -0.601
C -0.411 0.556 0.305
C 0.795 -0.220 0.779
N -1.271 -0.204 -0.457
O -2.406 0.164 -0.719
O -0.760 -1.275 -0.911
H -0.740 1.507 0.681
H 1.465 0.408 1.362
H 0.651 -1.218 1.186

10
product, -37.3 kcal/mol relative to the reactant
O 1.821 -1.191 -1.219
C 0.875 -0.652 -0.735
C -0.647 0.471 0.634
C 0.753 -0.005 0.627
N -1.257 0.184 -0.480
O -2.365 0.359 -0.924
O -0.314 -0.539 -1.395
H -1.202 0.995 1.392
H 1.489 0.795 0.715
H 0.969 -0.742 1.399

Changing bonds at start, saddle and product (Å; atoms numbered as listed): C2-C3 1.50, 1.91, 2.34; C2-O7 2.87, 2.25, 1.36


CC=C=C(C)/C(N)=C\S → C/C=C\C(C)=C(\N)C=S ([1,5] hydrogen shift)

20
reactant, positions in Å
C 1.519 -2.309 1.461
C 1.623 -1.241 0.410
C 0.602 -0.620 -0.119
C -0.414 0.029 -0.645
C -1.127 -0.459 -1.882
C -0.900 1.283 -0.023
N -2.292 1.286 0.230
C -0.146 2.374 0.185
S 1.524 2.665 -0.264
H 2.079 -2.021 2.352
H 1.941 -3.248 1.100
H 0.483 -2.480 1.741
H 2.619 -0.964 0.079
H -0.692 -1.392 -2.232
H -1.052 0.288 -2.673
H -2.186 -0.611 -1.683
H -2.594 2.120 0.709
H -2.582 0.472 0.753
H -0.596 3.246 0.645
H 1.742 1.478 -0.838

20
transition state, 15.6 kcal/mol above the reactant
C 1.588 -2.252 0.849
C 1.871 -1.077 -0.037
C 0.997 -0.103 -0.290
C -0.346 0.156 -0.366
C -1.231 -0.806 -1.115
C -0.918 1.399 0.055
N -2.314 1.553 -0.135
C -0.155 2.506 0.331
S 1.543 2.553 0.458
H 2.184 -2.205 1.762
H 1.849 -3.183 0.342
H 0.537 -2.287 1.128
H 2.884 -0.984 -0.416
H -0.640 -1.617 -1.529
H -1.777 -0.302 -1.912
H -1.972 -1.239 -0.437
H -2.660 2.390 0.310
H -2.843 0.763 0.199
H -0.655 3.469 0.329
H 1.608 1.163 -0.220

20
product, -12.8 kcal/mol relative to the reactant
C 1.362 -2.237 0.675
C 1.886 -1.061 -0.089
C 1.202 0.031 -0.465
C -0.242 0.229 -0.352
C -1.163 -0.907 -0.712
C -0.806 1.441 -0.069
N -2.201 1.621 -0.163
C -0.100 2.673 0.230
S 1.417 2.905 0.766
H 2.024 -2.453 1.513
H 1.329 -3.137 0.057
H 0.367 -2.058 1.074
H 2.948 -1.071 -0.304
H -0.603 -1.767 -1.061
H -1.845 -0.602 -1.510
H -1.776 -1.221 0.138
H -2.554 2.333 0.455
H -2.737 0.775 -0.063
H -0.726 3.555 0.089
H 1.767 0.846 -0.901

Changing bonds at start, saddle and product (Å; atoms numbered as listed): S9-H20 1.34, 1.55, 2.67; C3-H20 2.49, 1.41, 1.08